Computed reactions, easiest found (gas phase, electronic energies; relative to separate molecules; products apart, ions in contact; from a machine-learned potential, ±3 kJ/mol)

product, reaction energy, barrier (kJ/mol)

NO.O=CCCBr
NOC(O)CCBr	-71	139  (addition)
Br.NOCCC=O	13	217
O=CCC[NH2+]O.[Br-]	-54	217  (substitution at carbon)
CCBr.NOC=O	-54	276


CC(S)N(N)[SiH2]C(=O)Cl
CC(S)N(N)[SiH2]Cl.[C-]#[O+]	-99	57  (loss of carbon monoxide)
CC1S[SiH2]N1N.Cl.[C-]#[O+]	26	84
CC(S)N(N)[SiH]=C=O.Cl	148	176  (loss of hydrogen chloride)
C[C@H](S)N1N[C@@](O)(Cl)[SiH2]1	90	248
CC(S)N(N)/[SiH]=C(/O)Cl	187	305  ([1,3] hydrogen shift)